Easiest reactions found, calculated (electronic energies, gas phase; reactants and products apart)

reaction, reaction energy, barrier (kJ/mol)
O=S(=O)(Cl)C[SiH3].O=[O+][O-] >> O=S(=O)(Cl)C[SiH2]OOO  -331 ± 3  71 ± 3
O=S(=O)(Cl)C[SiH3].O=[O+][O-] >> O=S(=O)(Cl)C([SiH3])OOO  -157 ± 3  127 ± 9
O=COO.O=S(=O)(Cl)Cc1ccc(F)cc1 >> O=CO.O=S(=O)(Cl)C[C@@]12C=CC(F)=C[C@@H]1O2  -80 ± 5  115 ± 5
O=COO.O=S(=O)(Cl)Cc1ccc(F)cc1 >> O=CO.O=S(=O)(Cl)CC1=C[C@@H]2O[C@]2(F)C=C1  -98 ± 5  135 ± 5
O=COO.O=S(=O)(Cl)Cc1ccc(F)cc1 >> O=COOS(=O)(O)(Cl)Cc1ccc(F)cc1  +120 ± 5  166 ± 5
O=COO.O=S(=O)(Cl)CCCl >> O=COOS(=O)(O)(Cl)CCCl  +137 ± 3  161 ± 3
O=COO.O=S(=O)(Cl)CCCl >> Cl.O=COOS(=O)(=O)CCCl  -3 ± 3  184 ± 3
O=COO.O=S(=O)(Cl)CCCl >> O=S(Cl)(=CCCl)OC(O)OO  +184 ± 3  215 ± 3
CSCS(=O)(=O)Cl.O=COO >> CS(=O)CS(=O)(=O)Cl.O=CO  -180 ± 3  61 ± 3
CSCS(=O)(=O)Cl.O=COO >> CSCS(=O)(O)(Cl)OOC=O  +153 ± 3  191 ± 3
O=S(=O)(Cl)CCl.Oc1ccccc1 >> Cl.O=S(=O)(CCl)Oc1ccccc1  -19 ± 4  155 ± 4
O=S(=O)(Cl)CCl.Oc1ccccc1 >> O=S(=O)(Cl)C(Cl)C1(O)C=CCC=C1  +53 ± 4  241 ± 4
O=S(=O)(Cl)CCl.Oc1ccccc1 >> O=S(Cl)(=CCl)OC1C=C(O)C=CC1  +248 ± 4  280 ± 4
O=S(=O)(Cl)CCl.Oc1ccccc1 >> O=S(Cl)(=CCl)OC1CC=CC=C1O  +253 ± 4  304 ± 4
O=S(=O)(Cl)CCl.Oc1ccccc1 >> O=S1(Cl)(CCl)OC2C=CC1(O)C=C2  +294 ± 4  320 ± 9
O=S(=O)(Cl)CCl.Oc1ccccc1 >> O=S(Cl)(=CCl)OC1C=CC(O)=CC1  +259 ± 4  330 ± 4
O=CCS(=O)(=O)Cl.Oc1ccccc1 >> O=S(=O)(Cl)C[C@@H]1O[C@H]2C=C[C@]1(O)C=C2  +83 ± 4  156 ± 4
O=CCS(=O)(=O)Cl.Oc1ccccc1 >> O=C(CS(=O)(=O)Cl)C1C=CCC=C1O  +17 ± 4  226 ± 4
C=P.O=S(=O)(Cl)CS >> CPOS(=O)(Cl)=CS  +32 ± 2  147 ± 2
C=P.O=S(=O)(Cl)CS >> O=S(=O)(CS)CPCl  -177 ± 2  176 ± 9
C=P.O=S(=O)(Cl)CS >> O=S(=O)(Cl)CSCP  -105 ± 2  177 ± 2
C=P.O=S(=O)(Cl)CS >> O=S(=O)(CS)PCCl  -100 ± 2  210 ± 9
C=P.O=S(=O)(Cl)CS >> O=S(Cl)(=CS)OCP  +123 ± 2  212 ± 2
C=P.O=S(=O)(Cl)CS >> C=PO[SH](=O)(Cl)CS  +115 ± 2  220 ± 3
C=P.C[Si](C)(C)CS(=O)(=O)Cl >> CPOS(=O)(Cl)=C[Si](C)(C)C  +20 ± 3  147 ± 3
C=P.C[Si](C)(C)CS(=O)(=O)Cl >> C[Si](C)(C)C=S(=O)(Cl)OCP  +111 ± 3  210 ± 3
C=P.C[Si](C)(C)CS(=O)(=O)Cl >> C[Si](C)(C)CS(=O)(=O)PCCl  -90 ± 3  225 ± 9